Computed reactant, transition state and product (gas phase, electronic energies; ±3 kJ/mol)

C=C(/C=C/CC#N)C(=O)OC → COC(=O)C1=CC(CC#N)C1 (ring closure (ring of 4))

Start (Å)
C 0.3 1.2 -1.5
C -0.1 0.3 -0.6
C 0.8 -0.5 0.2
C 2.0 -0.2 0.6
C -1.6 -0.1 -0.5
O -2.0 -1.0 0.1
O -2.4 0.8 -1.2
C -3.8 0.5 -1.1
C 2.9 -1.0 1.4
C 3.4 -0.4 2.6
N 3.7 0.2 3.6
H -0.4 1.8 -2.0
H 1.3 1.4 -1.6
H 0.4 -1.5 0.5
H 2.3 0.8 0.4
H -4.0 -0.5 -1.5
H -4.1 0.5 -0.0
H -4.3 1.3 -1.6
H 3.7 -1.3 0.9
H 2.3 -2.0 1.7

Saddle point (Å), 175 kJ/mol above the start
C 0.6 0.7 -0.9
C -0.3 -0.2 -0.2
C 0.4 -0.9 0.7
C 1.6 -0.0 0.9
C -1.8 -0.3 -0.4
O -2.5 -1.2 0.1
O -2.3 0.6 -1.2
C -3.7 0.6 -1.4
C 3.0 -0.5 1.1
C 3.7 0.2 2.1
N 4.2 0.8 2.9
H 0.2 1.7 -1.2
H 1.4 0.3 -1.4
H 0.3 -1.9 1.1
H 1.4 1.0 1.2
H -4.0 -0.4 -1.9
H -4.2 0.7 -0.4
H -3.9 1.4 -2.0
H 3.5 -0.5 0.2
H 2.9 -1.6 1.4

Product (Å), 29 kJ/mol from the start
C 0.6 0.8 0.2
C -0.5 -0.2 0.3
C 0.1 -0.9 1.3
C 1.3 0.0 1.4
C -1.8 -0.4 -0.4
O -2.6 -1.3 -0.2
O -1.9 0.6 -1.4
C -3.1 0.5 -2.1
C 2.6 -0.6 1.0
C 3.6 0.4 0.9
N 4.4 1.3 0.9
H 0.3 1.8 0.5
H 1.2 0.9 -0.7
H -0.2 -1.8 1.8
H 1.3 0.6 2.3
H -3.2 -0.5 -2.6
H -4.0 0.6 -1.5
H -3.1 1.2 -2.9
H 2.5 -1.1 0.1
H 2.9 -1.3 1.8

Bond lengths, start to saddle to product (Å; atoms in order): C1-C4 3.02, 2.13, 1.56


C#CS/C(=C/C)CCP → CC1C=[C-][S+]=C1CCP (ring closure (ring of 5))

Start (Å)
C 0.3 -2.1 -3.4
C 0.1 -2.1 -2.2
S -0.2 -2.1 -0.6
C -0.6 -0.4 -0.2
C -0.7 0.6 -1.2
C -1.0 2.0 -0.9
C -0.7 -0.2 1.3
C 0.5 0.5 1.9
P 2.1 -0.4 1.6
H 0.5 -2.2 -4.4
H -0.5 0.3 -2.2
H -1.8 2.3 -1.5
H -0.1 2.6 -1.1
H -1.3 2.2 0.1
H -1.6 0.4 1.4
H -0.9 -1.1 1.7
H 0.6 1.5 1.5
H 0.3 0.6 3.0
H 2.8 0.3 2.7
H 1.8 -1.5 2.4

Saddle point (Å), 177 kJ/mol above the start
C -0.5 -1.3 -2.7
C -0.2 -2.4 -2.1
S -0.2 -2.4 -0.4
C -0.4 -0.7 -0.1
C -0.4 0.1 -1.3
C -0.9 1.5 -1.3
C -0.6 -0.3 1.3
C 0.5 0.7 1.8
P 2.2 -0.1 1.7
H -0.4 -0.8 -3.7
H 0.5 -0.0 -1.9
H -1.3 1.8 -2.3
H -0.2 2.2 -1.0
H -1.8 1.6 -0.6
H -1.6 0.2 1.3
H -0.7 -1.1 1.9
H 0.5 1.6 1.2
H 0.2 1.0 2.8
H 2.8 0.8 2.6
H 2.0 -1.1 2.7

Product (Å), 81 kJ/mol from the start
C -0.4 -1.0 -2.4
C -0.5 -2.4 -2.1
S -0.6 -2.4 -0.3
C -0.4 -0.7 0.0
C -0.3 -0.0 -1.3
C -1.4 1.1 -1.4
C -0.4 -0.1 1.4
C 0.8 0.8 1.6
P 2.4 -0.1 1.4
H -0.4 -0.7 -3.4
H 0.7 0.4 -1.3
H -1.3 1.6 -2.3
H -1.3 1.8 -0.5
H -2.4 0.7 -1.3
H -1.3 0.5 1.5
H -0.5 -0.9 2.1
H 0.8 1.6 0.9
H 0.7 1.2 2.6
H 3.2 0.8 2.1
H 2.3 -1.0 2.5

Bond lengths, start to saddle to product (Å; atoms in order): C1-C5 3.65, 1.99, 1.50


NC#CC(O)=C=O → NC=C=C=O.[C-]#[O+] (loss of carbon monoxide)

Start (Å)
N 2.5 -0.4 0.8
C 1.2 -0.2 0.4
C 0.1 0.0 -0.0
C -1.2 0.3 -0.4
O -2.1 1.2 0.2
C -1.7 -0.3 -1.5
O -2.1 -0.8 -2.5
H 3.1 0.3 0.7
H 2.6 -1.0 1.6
H -2.3 0.8 1.1

Saddle point (Å), 230 kJ/mol above the start
N 1.7 0.1 1.3
C 0.6 -0.3 0.7
C 0.4 -0.5 -0.7
C -0.9 0.1 -0.8
O -1.5 0.8 0.2
C -1.7 -0.4 -1.8
O -2.2 -0.7 -2.8
H 2.5 0.5 0.8
H 1.8 0.1 2.3
H -0.6 0.1 1.0

Product (Å), -135 kJ/mol from the start
N 1.9 0.1 1.0
C 0.5 0.1 0.7
C -0.0 1.0 -0.1
C -1.2 1.3 -0.5
O -2.2 1.6 -1.0
C -1.6 -2.0 -1.1
O -1.9 -1.7 -2.2
H 2.5 0.7 0.5
H 2.2 -0.6 1.6
H -0.0 -0.6 1.3

Changing bonds at start, saddle and product (Å; atoms numbered as listed): C4-C6 1.33, 1.38, 3.31; O5-H10 0.96, 1.32, 3.85; C2-H10 3.72, 1.39, 1.09